Calculated reaction energies (gas phase, no zero-point energy; relative to separate molecules; from a machine-learned potential, ±3 kJ/mol)

{"reactant": "C=C(N)SN.COC12ON1P2", "reactions_kj_mol": [{"product": "CO/C([O-])=N/PCC(=[NH2+])SN", "reaction_energy": -448}, {"product": "C=C([NH2+]P/N=C(\\[O-])OC)SN", "reaction_energy": -421}, {"product": "COC(=O)NP1CC1(N)SN", "reaction_energy": -511}]}